Computed barriers for different R in [R]CC#N with 1,3-butadiene (addition) (gas phase, electronic energies; relative to separate molecules; lowest routes found; ±0.03 eV)

R = methoxycarbonyl: C=CC=C.COC(=O)CC#N → C=CCCN=C=CC(=O)OC

| R | barrier (eV) | reaction energy (eV) |
|---|---|---|
| formyl | 1.85 | +0.04 |
| methoxycarbonyl | 1.89 | +0.12 |
| 2-thienyl | 1.94 | +0.29 |
| mercapto | 2.00 | +0.31 |
| methylthio | 2.04 | +0.34 |
| fluoromethyl | 2.10 | +0.41 |
| cyclopropyl | 2.10 | +0.46 |
| dimethylamino | 2.11 | +0.52 |
| methyl | 2.14 | +0.51 |
| cyclobutyl | 2.22 | +0.49 |